Isomers, calculated energies in kJ/mol (gas phase, electronic energies; best shapes found; from a machine-learned potential, ±3 kJ/mol)

N=C1/C(=C(\N)O)CCC1F < C=C(C(=N)C(C)F)C(N)=O < C=C(C(=N)O)C(=N)C(C)F < C[C@H](F)C(=N)[C@]1(C)NC1=O
0, 5, 73, 150

---

CC[C@]1(NC)C[SiH2][C@H](O)N1 < CC/C(C[SiH2]C(N)O)=N/C < CCC(N)(C[SiH2]C=O)NC
0, 9, 19